Computed reactions, easiest found (electronic energies, gas phase; products apart; closed-shell steps only)

Start: CC[SiH](C)Cl

| product | barrier (kcal/mol) | reaction energy (kcal/mol) | kind |
|---|---|---|---|
| C[SiH]1CC1.Cl | 77 ± 1 | 67 ± 1 | loss of hydrogen chloride |
| C=C.C[SiH2]Cl | 80 ± 1 | 35 ± 1 | loss of ethylene |
| C/C=[SiH]/C.Cl | 81 ± 1 | 78 ± 1 | loss of hydrogen chloride |
| C=[SiH]CC.Cl | 81 ± 1 | 79 ± 1 | loss of hydrogen chloride |
| C=[Si](Cl)CC.[H][H] | 90 ± 1 | 60 ± 1 | loss of hydrogen |
| C/C=[Si](/C)Cl.[H][H] | 90 ± 1 | 59 ± 1 | loss of hydrogen |
| C[SiH2]C(C)Cl | 90 ± 1 | 40 ± 1 |  |
| C[Si]1(Cl)CC1.[H][H] | 97 ± 1 | 48 ± 1 | loss of hydrogen |
| CC[SiH2]CCl | 100 ± 1 | 44 ± 1 |  |
| C[Si](C)(C)Cl | 111 ± 2 | -15 ± 1 |  |